Computed reactions, easiest found (gas phase, electronic energies; products apart; machine-learned potential, ±0.5 kcal/mol)

reactant: CN=C=NSC
product: C=S.CNC#N
barrier: 38 kcal/mol
reaction energy: 11 kcal/mol

reactant: CN=C=NSC
product: C=N/C=N/SC
barrier: 79 kcal/mol
reaction energy: 3 kcal/mol